Ring opening, calculated (electronic energies, gas phase; from a machine-learned potential)

barrier, reaction energy in kJ/mol
O=C1OONCN1F | O=[NH+]CN(F)C(=O)[O-] | 45 ± 2 | -62 ± 2
CN(C)N1CC1=O | C=C([O-])N=[N+](C)C | 49 ± 2 | 3 ± 2
C[C@]12NC=C[C@H]1[C@@H]2N | CC1=[NH+][CH-]C=CC1N | 51 ± 2 | 17 ± 2
CC#CC1=COC1O | CC#C/C(C=O)=C\O | 58 ± 1 | -112 ± 1
CC1N=C(O)S1 | C/C=N/C(O)=S | 80 ± 2 | -20 ± 2
C=C1NCC2SC=C12 | C=C1NCC=C1C=S | 83 ± 2 | -67 ± 2
CC1(CCl)NC2=C1C2 | C/C(CCl)=C1/CC1=N | 90 ± 3 | -231 ± 2
Cl[C@H]1C2=NS[C@@H]1O2 | [O-]C1=N[S+]=CC1Cl | 105 ± 9 | -327 ± 9
CC(C)(Br)C1=COC1 | C=C(C=O)C(C)(C)Br | 118 ± 2 | -103 ± 2
CNC1[SiH2]N1C | CN/C=[N+](/C)[SiH2-] | 125 ± 2 | -18 ± 2
CN(C)C1(S)C=N1 | [CH]/N=C(\S)N(C)C | 128 ± 2 | 47 ± 2
N=NC1C=CC1 | C=C/C=C/N=N | 132 ± 2 | -62 ± 2
S=C1CC2SCN2N=C1Cl | C=[N+]1N=C(Cl)C(=S)CC1[S-] | 135 ± 4 | 83 ± 3
O[C@H](S)[C@@H]1N[C@H]1F | OC(S)/C=[NH+]/[CH-]F | 195 ± 2 | 107 ± 2
CCNC1=C(O)CCC(P)=C1 | C=C(P)/C=C(/NCC)C(=C)O | 207 ± 3 | 102 ± 3